Isomers by computed energy, kcal/mol (electronic energies, gas phase; best shapes found; from a machine-learned potential, ±0.5 kcal/mol)

isomer,energy
OB(O)/C=C/CCl,0
C=CC(Cl)B(O)O,3
OB(O)C/C=C/Cl,3
OB(O)[C@H]1C[C@@H]1Cl,9
OB1OC1CCCl,33